Easiest reactions found, calculated (gas phase, electronic energies; products apart; closed-shell steps only; machine-learned potential)

From CCC1=C2NO[C@H](F)O[C@H]1N2

| product | barrier (eV) | reaction energy (eV) | kind |
|---|---|---|---|
| CC[C@]12O[C@H](F)O[C@H]1NC2=N | 0.63 ± 0.10 | -4.18 ± 0.04 | [1,3] shift of a group |
| CCC1=COC(F)ONC1=N | 0.97 ± 0.03 | -2.65 ± 0.03 | ring opening |

* * *

From C[C@H]1CC(=O)[C@]2(CO2)C1

| product | barrier (eV) | reaction energy (eV) | kind |
|---|---|---|---|
| C[C@H]1CC(=O)[C@@H](C=O)C1 | 2.32 ± 0.09 | -0.96 ± 0.02 |  |
| C[C@H]1CC(=O)[C@H](C=O)C1 | 2.44 ± 0.09 | -0.98 ± 0.02 |  |
| CC1C=C(CO)C(=O)C1 | 2.68 ± 0.02 | -0.80 ± 0.02 |  |
| C=CCC1(C(=C)O)CO1 | 3.19 ± 0.02 | +1.12 ± 0.02 |  |
| C[C@H]1C=C(O)[C@]2(CO2)C1 | 3.31 ± 0.02 | +0.32 ± 0.02 | [1,3] hydrogen shift |
| C[C@@H](C=C=O)C[C@@H]1CO1 | 3.72 ± 0.02 | +0.98 ± 0.02 |  |

* * *

From CCCOC(OCC)C(C)=O

| product | barrier (eV) | reaction energy (eV) | kind |
|---|---|---|---|
| CCCO[C@]1(C)O[C@H]1OCC | 2.52 ± 0.02 | +0.75 ± 0.02 |  |
| CC=O.CCCO/C=C(/C)O | 2.68 ± 0.02 | +0.74 ± 0.02 | loss of acetaldehyde |
| C=C.CCCOC(O)C(C)=O | 3.19 ± 0.02 | +0.64 ± 0.02 | loss of ethylene |
| CCCO/C(OCC)=C(/C)O | 3.36 ± 0.02 | +0.41 ± 0.02 | [1,3] hydrogen shift |
| CCC.CCOC(=O)C(C)=O | 3.96 ± 0.09 | -0.46 ± 0.02 |  |